Easiest reactions found, calculated (electronic energies, gas phase; products apart; closed-shell steps only)

CC#CC(=O)CCC=O
→ CC#CC1(O)CC=CO1: activation energy 45 ± 1 kcal/mol, reaction energy 8 ± 1 kcal/mol
→ CC#CC1=CCC(O)O1: activation energy 46 ± 1 kcal/mol, reaction energy 3 ± 1 kcal/mol
→ CC1=C=C2CCC(O1)O2: activation energy 59 ± 1 kcal/mol, reaction energy 40 ± 1 kcal/mol
→ CC#CC1CCC(=O)O1: activation energy 62 ± 1 kcal/mol, reaction energy -16 ± 1 kcal/mol
→ C=C=C=C(O)CCC=O: activation energy 62 ± 1 kcal/mol, reaction energy 19 ± 1 kcal/mol
→ CC#C/C(O)=C\CC=O: activation energy 69 ± 1 kcal/mol, reaction energy 10 ± 1 kcal/mol
→ CC=C1C(=O)CCC1=O: activation energy 71 ± 1 kcal/mol, reaction energy -37 ± 1 kcal/mol
→ CC1=CC(=O)CC1C=O: activation energy 74 ± 2 kcal/mol, reaction energy -35 ± 1 kcal/mol
→ C=CC(=O)C#CC.C=O: activation energy 80 ± 1 kcal/mol, reaction energy 32 ± 1 kcal/mol

* * *

CSC(=O)CCC(=O)Cc1ccccc1
→ CSC(=O)CC/C(O)=C\c1ccccc1: activation energy 65 ± 1 kcal/mol, reaction energy 10 ± 1 kcal/mol
→ C=S.O=CCCC(=O)Cc1ccccc1: activation energy 122 ± 1 kcal/mol, reaction energy 40 ± 1 kcal/mol

* * *

CN(C)C(=O)CCC(=O)C(=O)O
→ CN(C)C1=CCC(=O)C(O)(O)O1: activation energy 48 ± 1 kcal/mol, reaction energy 26 ± 1 kcal/mol
→ C[NH+](C)/C([O-])=C/CC(=O)C(=O)O: activation energy 72 ± 1 kcal/mol, reaction energy 39 ± 1 kcal/mol
→ CN(C)C(=O)CCC=O.O=C=O: activation energy 78 ± 1 kcal/mol, reaction energy -6 ± 1 kcal/mol

* * *

O=CC(=O)CCC(=O)Cl
→ O=CC1(Cl)CCC(=O)O1: activation energy 29 ± 1 kcal/mol, reaction energy -10 ± 1 kcal/mol
→ O=CC1(O)CC=C(Cl)O1: activation energy 51 ± 1 kcal/mol, reaction energy 14 ± 1 kcal/mol
→ O=CC1=CCC(O)(Cl)O1: activation energy 53 ± 1 kcal/mol, reaction energy 9 ± 1 kcal/mol
→ O=C1CCC(Cl)OC1=O: activation energy 61 ± 1 kcal/mol, reaction energy -5 ± 1 kcal/mol
→ O=C=C1CCC(O)(Cl)O1: activation energy 63 ± 1 kcal/mol, reaction energy 22 ± 1 kcal/mol
→ O=C(Cl)CC[C]O.[C-]#[O+]: activation energy 63 ± 1 kcal/mol, reaction energy 53 ± 1 kcal/mol
→ O=CC(=O)C/C=C(/O)Cl: activation energy 76 ± 1 kcal/mol, reaction energy 20 ± 1 kcal/mol

* * *

C#CC(=O)CCC(=O)[N+](=O)[O-]
→ C#CC(=O)CCC(=O)ON=O: activation energy 29 ± 1 kcal/mol, reaction energy -13 ± 1 kcal/mol
→ C#CC1=CCC(=O)O1.O=NO: activation energy 38 ± 1 kcal/mol, reaction energy -2 ± 1 kcal/mol
→ C#CC(=O)CC=C=O.O=NO: activation energy 41 ± 1 kcal/mol, reaction energy 21 ± 1 kcal/mol

* * *

C=CCC(=O)CCC(=O)CF
→ C=CCC1(O)CC=C(CF)O1: activation energy 46 ± 1 kcal/mol, reaction energy 7 ± 1 kcal/mol
→ C[C@@H]1CC(=O)[C@H]1CC(=O)CF: activation energy 67 ± 2 kcal/mol, reaction energy 1 ± 1 kcal/mol
→ C=C/C=C(\O)CCC(=O)CF: activation energy 70 ± 1 kcal/mol, reaction energy 7 ± 1 kcal/mol
→ O=C(CF)CCC1C=CCO1: activation energy 74 ± 2 kcal/mol, reaction energy 6 ± 1 kcal/mol
→ C=C[C@@H]1C(=O)CC[C@]1(O)CF: activation energy 82 ± 1 kcal/mol, reaction energy -5 ± 1 kcal/mol